Computed reactions and barriers (gas phase, no zero-point energy; reactants and products apart; closed-shell steps only)

reactant: C[C@@H:3]1[CH2:2][CH2:1][C@@H:4]1CC#N
product: C/[CH:3]=[CH:4]\CC#N.[CH2:1]=[CH2:2]
bonds: broken C1–C4, C2–C3
barrier: 69.6 ± 2.1 kcal/mol
reaction energy: 24.3 ± 0.6 kcal/mol

reactant: C[C@@H:3]1[CH2:2][CH2:1][C@@H:4]1CC#N
product: C[CH:3]=[CH2:2].N#CC[CH:4]=[CH2:1]
bonds: broken C1–C2, C3–C4
barrier: 72.1 ± 2.1 kcal/mol
reaction energy: 22.5 ± 0.6 kcal/mol

reactant: C[C@@H]1C[CH2:1][C@@H:2]1[CH2:3]C#N
product: CC(C[CH3:1])/[CH:2]=[CH:3]\C#N
bonds: broken C1–C2, C3–H4; formed C1–H4
barrier: 91.5 ± 0.6 kcal/mol
reaction energy: -5.0 ± 0.6 kcal/mol

reactant: C[C@@H]1CC[C@@H]1[CH2:1]C#[N:2]
product: C[C@@H]1CC[C@@H]1[CH:1]=C=[NH:2]
bonds: broken C1–H3; formed N2–H3
barrier: 93.5 ± 0.6 kcal/mol
reaction energy: 27.0 ± 0.6 kcal/mol

reactant: C[C@@H:1]1CC[C@@H:2]1[CH2:3][C:4]#[N:5]
product: C[C@@H:1]1CC[C@H:2]([N+:5]#[C-:4])[CH2:3]1
bonds: broken C1–C2, C3–C4; formed C1–C3, C2–N5
barrier: 97.2 ± 0.6 kcal/mol
reaction energy: 2.4 ± 0.6 kcal/mol

* * *

reactant: FC[C@@H:4]1[CH2:1][CH2:2][C@H:3]1c1ccccc1
product: FC/[CH:4]=[CH:3]/c1ccccc1.[CH2:1]=[CH2:2]
bonds: broken C1–C4, C2–C3
barrier: 71.4 ± 2.2 kcal/mol
reaction energy: 22.6 ± 0.8 kcal/mol

reactant: F[CH2:4][C@@H:2]1CC[C@H:1]1c1cccc[cH:3]1
product: F/[CH:4]=[CH:2]/CC/[CH:1]=C1\C=CC=C[CH2:3]1
bonds: broken C1–C2, C4–H5; formed C3–H5
barrier: 74.5 ± 0.8 kcal/mol
reaction energy: 30.6 ± 0.8 kcal/mol

reactant: FC[C@H:3]1[C@H](c2ccccc2)[CH2:2][CH2:1]1
product: FC[CH2:3]C(c1ccccc1)[CH:2]=[CH2:1]
bonds: broken C1–C3, C2–H4; formed C3–H4
barrier: 81.1 ± 0.8 kcal/mol
reaction energy: -0.8 ± 0.8 kcal/mol

reactant: FC[C@@H]1[CH2:1][CH2:2][C@H:3]1c1ccccc1
product: FCC([CH3:1])[C:3](c1ccccc1)=[CH2:2]
bonds: broken C1–C2, C3–H4; formed C1–H4
barrier: 82.1 ± 2.2 kcal/mol
reaction energy: -3.5 ± 0.8 kcal/mol

* * *

reactant: C[S+:3]1C2CC[CH2:1][CH:2]21
product: C[S:3]C1CC[CH+:1][CH2:2]1
bonds: broken C1–H4, C2–S3; formed C2–H4
barrier: 36.9 ± 0.5 kcal/mol
reaction energy: 34.0 ± 0.5 kcal/mol

reactant: C1C[CH:1]2[CH:2](C1)[S+:3]2[CH3:4]
product: C1C[CH:1]([CH3:4])[S+:3]=[CH:2]C1
bonds: broken C1–C2, S3–C4; formed C1–C4
barrier: 63.0 ± 0.5 kcal/mol
reaction energy: 0.5 ± 0.5 kcal/mol

* * *

reactant: C=CN(CO)[C:3](C)([O:2]C=[CH2:1])[OH:4]
product: C([CH3:1])=[O:2].C=CN(CO)[C:3](C)=[O:4]
bonds: broken O2–C3, O4–H5; formed C1–H5
barrier: 18.2 ± 0.8 kcal/mol
reaction energy: -13.5 ± 0.8 kcal/mol

reactant: C=CO[C:1](C)([OH:2])[N:3](C=[CH2:4])CO
product: C=CO[C:1](C)=[O:2].OC/[N:3]=C/[CH3:4]
bonds: broken C1–N3, O2–H5; formed C4–H5
barrier: 33.3 ± 0.8 kcal/mol
reaction energy: -3.4 ± 0.8 kcal/mol

reactant: C=CO[C:1](O)([CH3:2])[N:3](C=[CH2:4])CO
product: C=CO[C:1](O)=[CH2:2].OC/[N:3]=C/[CH3:4]
bonds: broken C1–N3, C2–H5; formed C4–H5
barrier: 66.1 ± 0.8 kcal/mol
reaction energy: 22.7 ± 0.8 kcal/mol

reactant: C=CO[C:1](N(C=C)CO)([CH3:2])[OH:3]
product: C=CO[C:1](N(C=C)CO)=[O:3].[CH4:2]
bonds: broken C1–C2, O3–H4; formed C2–H4
barrier: 79.2 ± 0.8 kcal/mol
reaction energy: -9.9 ± 0.8 kcal/mol

* * *

reactant: FC(F)(F)O[C@@H]1[CH2:2][CH2:1][C@@H:3]1c1ccnc[cH:4]1
product: FC(F)(F)OC([CH:2]=[CH2:1])/[CH:3]=C1/C=CN=C[CH2:4]1
bonds: broken C1–C3, C2–H5; formed C4–H5
barrier: 73.5 ± 2.3 kcal/mol
reaction energy: 27.9 ± 1.1 kcal/mol

* * *

reactant: C[C:4]#C[C@@H:2]1CC[C@@H:1]1[CH3:3]
product: C[CH:4]=C=[CH:2]CC[CH:1]=[CH2:3]
bonds: broken C1–C2, C3–H5; formed C4–H5
barrier: 46.3 ± 0.3 kcal/mol
reaction energy: 0.9 ± 0.3 kcal/mol

* * *

reactant: OCS[PH:4]N=[O:3].[SiH3][CH:2]=[CH2:1]
product: OCS/[P:4]=N/[O:3][CH2:1][CH2:2][SiH3]
bonds: broken P4–H5; formed C1–O3, C2–H5
barrier: 20.0 ± 2.1 kcal/mol
reaction energy: -35.5 ± 2.1 kcal/mol

reactant: C=C[SiH3:1].OCSP[N:3]=[O:2]
product: C=C[SiH2:1][O:2][NH:3]PSCO
bonds: broken Si1–H4; formed Si1–O2, H4–N3
barrier: 24.3 ± 2.1 kcal/mol
reaction energy: -60.0 ± 2.1 kcal/mol

* * *

reactant: CC1(C)O[CH2:1]C=C/C1=[CH:2]/Cl
product: CC1(C)O[CH:1]=CC=C1[CH2:2]Cl
bonds: broken C1–H3; formed C2–H3
barrier: 65.9 ± 0.7 kcal/mol
reaction energy: -7.6 ± 0.7 kcal/mol

reactant: CC1([CH3:1])OCC=C/[C:2]1=[CH:3]/Cl
product: C[C@]12OCC=C[C@@:2]1([CH2:3]Cl)[CH2:1]2
bonds: broken C1–H4; formed C1–C2, C3–H4
barrier: 78.4 ± 2.1 kcal/mol
reaction energy: 10.2 ± 0.7 kcal/mol

* * *

reactant: C=CN=[C:1]=C(O)C(O)=[CH2:2]
product: C=C/N=[C:1]1\C(O)=C(O)[CH2:2]1
bonds: formed C1–C2
barrier: 25.9 ± 0.6 kcal/mol
reaction energy: -14.0 ± 0.6 kcal/mol

* * *

reactant: O=[C:1]1[O:2]C2=C(C2)[C:3]1=O
product: O=[C:3]=C1CC1=[O:2].[O+]#[C-:1]
bonds: broken C1–O2, C1–C3
barrier: 9.2 ± 0.3 kcal/mol
reaction energy: -25.4 ± 0.4 kcal/mol

* * *

reactant: O=C(O)C[C@@H]1C[CH2:1][C@H:2]1[N+:3](=O)[O-:4]
product: O=C(O)CC1C[CH:1]=[CH:2]1.O=[N:3][OH:4]
bonds: broken C1–H5, C2–N3; formed O4–H5
barrier: 56.4 ± 0.8 kcal/mol
reaction energy: 26.0 ± 0.8 kcal/mol

reactant: O=C(O)C[C@@H:1]1CC[C@H:2]1[N+:3](=O)[O-:4]
product: O=C(O)C[C:1]1=[CH:2]CC1.O=[N:3][OH:4]
bonds: broken C1–H5, C2–N3; formed O4–H5
barrier: 57.0 ± 0.8 kcal/mol
reaction energy: 24.7 ± 0.8 kcal/mol

reactant: O=C(O)C[C@@H]1CC[C@H:1]1[N+:2]([O-])=[O:3]
product: O=C(O)C[C@@H]1CC[C@H:1]1[O:3][N:2]=O
bonds: broken C1–N2; formed C1–O3
barrier: 65.7 ± 0.8 kcal/mol
reaction energy: 2.4 ± 0.8 kcal/mol

reactant: O=C(O)C[C@@H]1C[CH2:1][C@H:2]1[N+](=O)[O-:3]
product: O=C(O)CC1C[CH2:1][O:3][N+]([O-])=[CH:2]1
bonds: broken C1–C2; formed C1–O3
barrier: 68.7 ± 2.1 kcal/mol
reaction energy: 6.7 ± 0.8 kcal/mol

reactant: O=C(O)C[C@@H:1]1CC[C@H:2]1[N+](=O)[O-:3]
product: O=C(O)C[CH:1]1CC[CH:2]=[N+]([O-])[O:3]1
bonds: broken C1–C2; formed C1–O3
barrier: 77.4 ± 2.2 kcal/mol
reaction energy: 3.2 ± 0.8 kcal/mol

* * *

reactant: C/[N:3]=N\C=[O:4].N1NC1[N:2]=[CH2:1]
product: C[N:3]1N=C[O:4][CH2:1][N:2]1C1NN1
bonds: formed C1–O4, N2–N3
barrier: 24.2 ± 0.7 kcal/mol
reaction energy: -19.9 ± 0.7 kcal/mol

reactant: C/[N:3]=[N:4]\C=O.N(=[CH2:1])[CH:2]1NN1
product: C[NH:3][N:4](C=O)[CH2:1]N=[C:2]1NN1
bonds: broken C2–H5; formed C1–N4, H5–N3
barrier: 35.9 ± 0.7 kcal/mol
reaction energy: -35.0 ± 0.7 kcal/mol